Computed reactions and barriers (gas phase, no zero-point energy; relative to separate molecules; ±0.04 eV)

reactant: CO/C=C1\O[C:2]1.C[N:1]1CCB1O
product: CO/C=C1\O[C-:2]1[N+:1]1(C)CCB1O
bonds: formed N1-C2
barrier: 0.04 eV
reaction energy: -0.09 eV

reactant: CN1B(O)[CH2:2][CH2:1]1.CO/C=C1\O[C:3]1
product: CO/C=C1\O[C:3]12[CH2:1]N(C)B(O)[CH2:2]2
bonds: broken C1-C2; formed C1-C3, C2-C3
barrier: 2.49 eV
reaction energy: -3.83 eV